Computed reactions and their energies (gas phase, electronic energies; products apart; ±0.03 eV)

**CC(F)(CO)NO**
→ C/C(CO)=[NH+]\[O-].F: ΔE 0.71 eV
→ C/C(CO)=N\O.F: ΔE 0.20 eV
→ CC(=N)F.OCO: ΔE -0.99 eV
→ C=C(F)CO.NO: ΔE 1.33 eV
→ C.OC/C(F)=N\O: ΔE 0.74 eV
→ C.OC/C(F)=N/O: ΔE 0.67 eV
**COC1BC1(C)C**
→ C/[O+]=C/C1(C)[BH2-]C1: ΔE -0.98 eV
→ BC(OC)=C(C)C: ΔE -1.02 eV
**COC(SO)N(C)CO**
→ C=O.CNC(OC)SO: ΔE 0.87 eV
→ COC(=S)N(C)CO.O: ΔE -1.10 eV
→ CN(C=O)CO.CSO: ΔE -0.50 eV
→ CN1CCOC1SO.O: ΔE -0.12 eV
**C=CC(CC(=S)NC)OC**
→ C=CC(C/C(S)=N\C)OC: ΔE 0.68 eV
→ C/N=C1\C[C@H](OC)[C@@H](C)S1: ΔE -0.27 eV
→ C=C(S)NC.C=C=COC: ΔE 2.42 eV
→ C=CC(/C=C(/[S-])[NH2+]C)OC: ΔE 1.46 eV
→ C=CC(C)OC.CN=C=S: ΔE 0.78 eV